Hydrogen shift, calculated (gas phase, no zero-point energy; closed-shell steps only)

(reaction energy; kJ/mol)
N=C1SCCN=C1F>>[NH-]C1=C(F)N=CC[SH+]1  281 ± 2
N/C=C1/C=NCCN1>>N/C=C1/[CH-]N=CC[NH2+]1  216 ± 2
CCC1=[N+](C)[BH2-]CO1>>CCC1OCBN1C  -44 ± 2
C#C[C@H]1CC2=C[C@@H]1CO2>>C#C[C@H]1CC2=[O+][CH-][C@H]1C2  -12 ± 8
COC1=C(O)N(C)CC1>>COC1C[CH-][N+](C)=C1O  132 ± 3
C[Si](C)(C)N1CCCO1>>C[Si](C)(C)[NH+]1C[CH-]CO1  283 ± 3
CC1OCCN(C)CO1>>CC1O[CH-]C[NH+](C)CO1  285 ± 3
N=C1SCCN=C1F>>[NH-]C1=C(F)NCC=[S+]1  219 ± 9
CS(=O)(=O)N1CCCO1>>CS(=O)(=O)[NH+]1CC[CH-]O1  369 ± 3
N#Cc1[nH]cc(Br)c1C#N>>N#CC1=C(Br)C=NC1=C=N  126 ± 3